Easiest reactions found, calculated (gas phase, no zero-point energy; relative to separate molecules; products apart, ions in contact; closed-shell steps only; machine-learned potential)

C=CC1(C)NCC1=O
1. C=CC(C)=C=O.C=N; reaction energy 74 ± 2 kJ/mol, barrier 225 ± 2 kJ/mol

---

CSC[C@@H](C)[C@@H](O)Cl
1. CSCC(C)C=O.Cl; reaction energy 53 ± 2 kJ/mol, barrier 138 ± 2 kJ/mol
2. CSC/C(C)=C\O.Cl; reaction energy 70 ± 2 kJ/mol, barrier 183 ± 2 kJ/mol
3. CSC/C(C)=C/Cl.O; reaction energy 59 ± 2 kJ/mol, barrier 329 ± 2 kJ/mol
4. C=CC(O)Cl.CSC; reaction energy 116 ± 2 kJ/mol, barrier 364 ± 9 kJ/mol
5. CCCSC.O=CCl; reaction energy 59 ± 2 kJ/mol, barrier 381 ± 2 kJ/mol

---

NCC(=O)C(=O)CC(F)(F)F
1. [NH2+]=C/C([O-])=C(\O)CC(F)(F)F; reaction energy 86 ± 3 kJ/mol, barrier 214 ± 3 kJ/mol
2. C=N.O=C=C(O)CC(F)(F)F; reaction energy 189 ± 3 kJ/mol, barrier 252 ± 3 kJ/mol
3. F.NCC(=O)C(=O)C=C(F)F; reaction energy 116 ± 3 kJ/mol, barrier 293 ± 3 kJ/mol
4. N/C=C(/O)C(=O)CC(F)(F)F; reaction energy -5 ± 3 kJ/mol, barrier 309 ± 3 kJ/mol
5. NC=C=O.O=CCC(F)(F)F; reaction energy 142 ± 3 kJ/mol, barrier 336 ± 9 kJ/mol

---

CB/C(O)=C1\CC1C
1. C.CBC(=O)C1=CC1; reaction energy 160 ± 2 kJ/mol, barrier 371 ± 3 kJ/mol

---

O=C(CCCO)C(=O)Cc1ccccc1
1. C=CCC(=O)C(=O)Cc1ccccc1.O; reaction energy 56 ± 3 kJ/mol, barrier 307 ± 3 kJ/mol
2. C=O.CCC(=O)C(=O)Cc1ccccc1; reaction energy 77 ± 3 kJ/mol, barrier 397 ± 3 kJ/mol

---

C=C(C)C=N.O=C(Cl)C1CP1
1. CC1=CN[C@@](Cl)([C@@H]2CP2)OC1; reaction energy -53 ± 3 kJ/mol, barrier 116 ± 3 kJ/mol
2. C=C(C)C(N)O/C(Cl)=C1\CP1; reaction energy 72 ± 3 kJ/mol, barrier 151 ± 3 kJ/mol
3. CC(C)(C=N)O/C(Cl)=C1/CP1; reaction energy 67 ± 3 kJ/mol, barrier 201 ± 3 kJ/mol
4. C/C(=C/N)C[C@@H]1P[C@H]1C(=O)Cl; reaction energy -85 ± 3 kJ/mol, barrier 204 ± 3 kJ/mol

---

CC(C)(O)C(N)NCl
1. CC(C)(O)C1NN1.Cl; reaction energy 101 ± 2 kJ/mol, barrier 168 ± 2 kJ/mol
2. CC(C)(O)/C=N/Cl.N; reaction energy 45 ± 2 kJ/mol, barrier 191 ± 2 kJ/mol
3. CC(C)=O.Cl.N=CN; reaction energy -32 ± 2 kJ/mol, barrier 221 ± 2 kJ/mol
4. CC(C)(O)/C=N\Cl.N; reaction energy 58 ± 2 kJ/mol, barrier 225 ± 2 kJ/mol
5. CC(C)(O)C(N)=[NH2+].[Cl-]; reaction energy -152 ± 2 kJ/mol, barrier 240 ± 9 kJ/mol
6. CC(C)(O)C=N.NCl; reaction energy 76 ± 2 kJ/mol, barrier 262 ± 3 kJ/mol
7. C=C(C)C(N)NCl.O; reaction energy 74 ± 2 kJ/mol, barrier 286 ± 3 kJ/mol

---

C/C=C(Br)\C=C(/C)P(C)N
1. C=C(/C=C(/Br)CC)P(C)N; reaction energy 9 ± 3 kJ/mol, barrier 170 ± 3 kJ/mol
2. C=C/C(Br)=C\C(C)P(C)N; reaction energy 4 ± 3 kJ/mol, barrier 185 ± 3 kJ/mol
3. Br.C=C(C=C=CC)P(C)N; reaction energy 130 ± 3 kJ/mol, barrier 206 ± 3 kJ/mol
4. CC/C(Br)=C\C1(C)CP1N; reaction energy 19 ± 3 kJ/mol, barrier 334 ± 3 kJ/mol
5. C/C=C\C(Br)=C/C.CP=N; reaction energy 137 ± 3 kJ/mol, barrier 342 ± 3 kJ/mol

---

N#CN(/C=C/O)C1CO1
1. N#CN(/C=C/O)CC=O; reaction energy -73 ± 3 kJ/mol, barrier 218 ± 3 kJ/mol
2. N#CN(CC=O)C1CO1; reaction energy -30 ± 3 kJ/mol, barrier 255 ± 3 kJ/mol
3. N=C1[C@@H](C=O)N1[C@@H]1CO1; reaction energy 68 ± 3 kJ/mol, barrier 261 ± 3 kJ/mol
4. CC(=O)N(C#N)/C=C/O; reaction energy -163 ± 3 kJ/mol, barrier 266 ± 9 kJ/mol
5. C#CO.N=C=NC1CO1; reaction energy 186 ± 3 kJ/mol, barrier 326 ± 3 kJ/mol

---

CC[C@@]1(Cl)OC(=O)[C@@H]1C#N
1. CC/C(Cl)=C/C#N.O=C=O; reaction energy -76 ± 3 kJ/mol, barrier 152 ± 3 kJ/mol
2. CCC(=O)C(C#N)C(=O)Cl; reaction energy -12 ± 3 kJ/mol, barrier 191 ± 3 kJ/mol
3. CCC(=O)Cl.N#CC=C=O; reaction energy 65 ± 3 kJ/mol, barrier 194 ± 3 kJ/mol
4. C/C=C1\OC(=O)C1C#N.Cl; reaction energy 84 ± 3 kJ/mol, barrier 247 ± 3 kJ/mol
5. CCC(O)(Cl)C(=C=O)C#N; reaction energy 44 ± 3 kJ/mol, barrier 323 ± 3 kJ/mol

---

CCC(=O)C(=O)Cc1ccc(F)cc1
1. CCC(=O)/C(O)=C/c1ccc(F)cc1; reaction energy -9 ± 4 kJ/mol, barrier 315 ± 4 kJ/mol
2. CCC(=O)C(=O)/C=C1/C=CC(F)=CC1; reaction energy 108 ± 4 kJ/mol, barrier 374 ± 4 kJ/mol

---

CSN(O)[C@@H]1CO[C@H](O)C1=S
1. C/S(=N\O)SC1=CCOC1O; reaction energy 71 ± 3 kJ/mol, barrier 122 ± 3 kJ/mol
2. CSN=O.OC1OCC=C1S; reaction energy 43 ± 3 kJ/mol, barrier 150 ± 3 kJ/mol
3. C/[S+]=N/O.OC1OCC=C1[S-]; reaction energy 162 ± 9 kJ/mol, barrier 165 ± 9 kJ/mol
4. CS/N=C1/COC(O)C1=S.O; reaction energy -137 ± 3 kJ/mol, barrier 187 ± 3 kJ/mol